Loss of methane: 10 computed examples (electronic energies, gas phase; closed-shell steps only; from a machine-learned potential)

barrier in kcal/mol
CBCCCC>>B1CCCC1.C  42.0 ± 0.4
COC(=O)[C@@H](C)[Si@@H](C)O>>C.COC(=O)C(C)[SiH]=O  70.1 ± 0.6
CCCC(CS)C(C)=O>>C.CCCC1CSC1=O  78.3 ± 0.7
CC1(C#N)CCC=N1>>C.N#CC1=NC=CC1  78.3 ± 0.6
CCOCC(C)(C)O>>C.CCOCC(C)=O  88.0 ± 0.3
C=C(CN)C(F)COC>>C.C=C(CN)C(F)C=O  91.3 ± 2.1
C[C@@H]1CNC[C@]1(C)O>>C.CC1CNCC1=O  91.6 ± 0.6
CC[C@@H](C)CC[C@@H](C)[SiH3]>>C.CC/C=C/CC(C)[SiH3]  93.6 ± 2.1
CC(O)=C=CC(C)Cl>>C.CC(Cl)C=C=C=O  93.9 ± 0.6
CCNC#CC(O)CC>>C.C=NC#CC(O)CC  102.1 ± 0.6